Calculated reactions, lowest barriers found (electronic energies, gas phase; products apart; closed-shell steps only)

# C=C=C=NC1OCP1
→ C1=PCO1.C=CC#N: activation energy 99 ± 2 kJ/mol; ΔE = -99 ± 2 kJ/mol
→ C=C=C=NC=P.C=O: activation energy 210 ± 9 kJ/mol; ΔE = +59 ± 2 kJ/mol
→ CC#CN1C2OCP21: activation energy 216 ± 2 kJ/mol; ΔE = -30 ± 2 kJ/mol
→ C=C=C/N=C\PC=O: activation energy 216 ± 2 kJ/mol; ΔE = -80 ± 2 kJ/mol
→ C=C=C=N/C=P/CO: activation energy 240 ± 3 kJ/mol; ΔE = -18 ± 2 kJ/mol
→ C=C=C=N/C=P\CO: activation energy 261 ± 2 kJ/mol; ΔE = -19 ± 2 kJ/mol

* * *

# CNC(C)C(C)(C)N
→ C=CC(C)(C)N.CN: activation energy 274 ± 2 kJ/mol; ΔE = +84 ± 2 kJ/mol
→ C=C(C)C(C)NC.N: activation energy 323 ± 2 kJ/mol; ΔE = +68 ± 2 kJ/mol
→ C.C/N=C/C(C)(C)N: activation energy 349 ± 9 kJ/mol; ΔE = +48 ± 2 kJ/mol
→ C.CN/C(C)=C(/C)N: activation energy 408 ± 2 kJ/mol; ΔE = +60 ± 2 kJ/mol
→ C/C=N\C.CC(C)N: activation energy 421 ± 2 kJ/mol; ΔE = +83 ± 2 kJ/mol
→ CN[C@H](C)[C@H](C)CN: activation energy 490 ± 2 kJ/mol; ΔE = +17 ± 2 kJ/mol

* * *

# Br[C@H]1N[C@@H]1C1CC1
→ Br[CH-]/[NH+]=C/C1CC1: activation energy 174 ± 2 kJ/mol; ΔE = +97 ± 2 kJ/mol
→ Br.C1=NC1C1CC1: activation energy 189 ± 2 kJ/mol; ΔE = +116 ± 2 kJ/mol
→ N/C(=C/Br)C1CC1: activation energy 279 ± 9 kJ/mol; ΔE = -59 ± 2 kJ/mol
→ NC(Br)C=C1CC1: activation energy 328 ± 2 kJ/mol; ΔE = -23 ± 2 kJ/mol

* * *

# C=C(C)[C@H]1N[C@@H]1c1ccc(F)cc1
→ CC(C)=CC(=N)c1ccc(F)cc1: activation energy 259 ± 9 kJ/mol; ΔE = -89 ± 4 kJ/mol

* * *

# C=CC[C@H]1N[C@H]1C1CCC1
→ C1=NC1C1CCC1.C=CC: activation energy 237 ± 3 kJ/mol; ΔE = +122 ± 3 kJ/mol
→ C=CCCC(=N)C1CCC1: activation energy 261 ± 9 kJ/mol; ΔE = -85 ± 3 kJ/mol
→ C[C@H]1C[C@@H]2[C@H](C3CCC3)N12: activation energy 315 ± 3 kJ/mol; ΔE = +17 ± 3 kJ/mol
→ C=C/C=C/C(N)C1CCC1: activation energy 320 ± 9 kJ/mol; ΔE = -66 ± 3 kJ/mol
→ C1=CCC(C2CCC2)NC1: activation energy 326 ± 3 kJ/mol; ΔE = -113 ± 3 kJ/mol

* * *

# O=C[C@H]1N[C@H]1c1cccs1
→ [O-]/C=C/[NH+]=C/c1cccs1: activation energy 120 ± 3 kJ/mol; ΔE = +18 ± 3 kJ/mol

* * *

# C=C(C)[C@H]1N[C@H]1C#N
→ CC1=CC(C#N)NC1: activation energy 224 ± 9 kJ/mol; ΔE = -88 ± 2 kJ/mol
→ C=C(C)CC(=N)C#N: activation energy 258 ± 9 kJ/mol; ΔE = -61 ± 2 kJ/mol
→ CC(C)=C/N=C/C#N: activation energy 271 ± 2 kJ/mol; ΔE = -61 ± 2 kJ/mol
→ C=C1CC(=N)[C@@H]2N[C@H]12: activation energy 350 ± 2 kJ/mol; ΔE = -6 ± 2 kJ/mol

* * *

# CC#C[C@H]1N[C@@H]1Cc1ccccc1
→ CC#CC(=N)CCc1ccccc1: activation energy 284 ± 9 kJ/mol; ΔE = -74 ± 4 kJ/mol
→ C=C1C=CC=CC1.CC#CC1C=N1: activation energy 314 ± 4 kJ/mol; ΔE = +273 ± 4 kJ/mol

* * *

# CC(C)[C@H]1N[C@H]1C(N)=O
→ CC(C)/C=[NH+]/C=C(/N)[O-]: activation energy 172 ± 3 kJ/mol; ΔE = +44 ± 3 kJ/mol
→ CC(C)CC(=N)C(N)=O: activation energy 278 ± 9 kJ/mol; ΔE = -75 ± 3 kJ/mol
→ CC(C)C1N/C1=C(\N)O: activation energy 281 ± 3 kJ/mol; ΔE = +158 ± 3 kJ/mol
→ CC(C)C1NC1=C=O.N: activation energy 349 ± 3 kJ/mol; ΔE = +236 ± 3 kJ/mol
→ CC(C)C/[NH+]=C/C(=N)[O-]: activation energy 401 ± 3 kJ/mol; ΔE = +73 ± 3 kJ/mol

* * *

# [SiH3][C@H]1N[C@H]1C1CCC1
→ [SiH3]/C=[NH+]\[CH-]C1CCC1: activation energy 181 ± 2 kJ/mol; ΔE = +63 ± 2 kJ/mol
→ [SiH3]C/N=C/C1CCC1: activation energy 271 ± 2 kJ/mol; ΔE = -50 ± 2 kJ/mol

* * *

# CC(C)(C)[C@H]1N[C@H]1[SiH3]
→ C=C(N[SiH3])C(C)(C)C: activation energy 240 ± 9 kJ/mol; ΔE = -131 ± 2 kJ/mol
→ CC(C)(C)C(=N)C[SiH3]: activation energy 258 ± 9 kJ/mol; ΔE = -93 ± 2 kJ/mol

* * *

# CC[C@H]1N[C@H]1c1ccco1
→ CC[CH-]/[NH+]=C/c1ccco1: activation energy 174 ± 3 kJ/mol; ΔE = +57 ± 3 kJ/mol
→ C/C=C\N/C=C1\CC=CO1: activation energy 212 ± 3 kJ/mol; ΔE = +41 ± 3 kJ/mol
→ C/C=C/N/C=C1\CC=CO1: activation energy 215 ± 3 kJ/mol; ΔE = +43 ± 3 kJ/mol
→ CCC1N/C1=C1\C=CCO1: activation energy 389 ± 3 kJ/mol; ΔE = +113 ± 3 kJ/mol